Loss of hydrogen: 6 computed examples (gas phase, no zero-point energy; closed-shell steps only; from a machine-learned potential)

(barrier; kcal/mol)
C[C@@]1(N)CN[C@@H](N)O1>>CC1(N)CN=C(N)O1.[H][H]  68.2 ± 0.6
CC1=C(N)C(C)BO1>>C=C1OBC(C)C1=N.[H][H]  67.2 ± 0.6
CC(C)=C/C(=C/CN)C(C)O>>CC1=C[C@@H](CN)C([C@@H](C)O)=C1.[H][H]  96.0 ± 2.1
CC1C=C(Cl)CC1>>CC1=CC(Cl)=CC1.[H][H]  64.2 ± 0.5
C=C(C=C(C)C)CNC>>CNCC1=CC(C)=CC1.[H][H]  99.4 ± 2.1
C/C=C(\O)CN(C)C>>C/C=C(\[O-])C=[N+](C)C.[H][H]  68.3 ± 0.6